Easiest reactions found, calculated (gas phase, no zero-point energy; relative to separate molecules; ±4 kJ/mol)

From C=NC(N)OC.CNC(N)=C=N
→ CNC(N)(C=N)C/N=C(\N)OC: Ea = 140 kJ/mol, reaction energy -235 kJ/mol